Computed reactions, easiest found (electronic energies, gas phase; products apart; closed-shell steps only)

From C[C@H]1N=C2N[C@]2(Br)[Si@H]1F
* [C-]#[N+][C@H](C)[Si@H](F)C(=N)Br, Ea = 12.7 ± 0.7 kcal/mol; ΔE = -37.8 ± 0.6 kcal/mol
* C[C@H]1N=C=N[C@@H](Br)[Si@H]1F, Ea = 36.1 ± 0.6 kcal/mol; ΔE = -27.5 ± 0.7 kcal/mol
* Br.C[C@H]1N=C2N=C2[Si@H]1F, Ea = 50.5 ± 0.7 kcal/mol; ΔE = 27.7 ± 0.6 kcal/mol  (loss of hydrogen bromide)

From C/N=C(N)/C(PO)=C(\S)Cl
* C/N=C(\N)C(=C=S)PO.Cl, Ea = 44.5 ± 0.7 kcal/mol; ΔE = 11.0 ± 0.7 kcal/mol  (loss of hydrogen chloride)
* CN1SC(Cl)C(PO)=C1N, Ea = 65.3 ± 0.7 kcal/mol; ΔE = -1.1 ± 0.7 kcal/mol
* C/N=C(N)/C=C(\S)Cl.O=P, Ea = 68.7 ± 0.7 kcal/mol; ΔE = 26.8 ± 0.7 kcal/mol

From C/C(ON)=C(\O)OCO
* C=O.CC(ON)C(=O)O, Ea = 27.9 ± 0.6 kcal/mol; ΔE = -8.0 ± 0.6 kcal/mol  (loss of formaldehyde)
* CC(=O)C(N)(O)OCO, Ea = 28.6 ± 2.1 kcal/mol; ΔE = -59.9 ± 0.6 kcal/mol  ([1,3] shift of a group)
* CC(=O)C(=O)O.NCO, Ea = 47.0 ± 2.2 kcal/mol; ΔE = -58.5 ± 0.6 kcal/mol
* C=O.CC(ON)=C(O)O, Ea = 53.7 ± 0.6 kcal/mol; ΔE = 14.8 ± 0.6 kcal/mol  (loss of formaldehyde)

From S=C1[C@H]2OCN[C@@H]1O2
* O=CNC1OC=C1S, Ea = 42.0 ± 0.7 kcal/mol; ΔE = -11.0 ± 0.6 kcal/mol
* O=CNCOC1[C]S1, Ea = 49.4 ± 2.1 kcal/mol; ΔE = 25.5 ± 0.6 kcal/mol
* S[C@@]12[C@H]3OCN1[C@@H]2O3, Ea = 51.8 ± 0.6 kcal/mol; ΔE = 13.4 ± 0.6 kcal/mol
* OC1OCN=CC1=S, Ea = 53.2 ± 0.6 kcal/mol; ΔE = -21.9 ± 0.6 kcal/mol
* S=CC1OC=NCO1, Ea = 67.3 ± 2.1 kcal/mol; ΔE = -15.6 ± 0.6 kcal/mol

From N[C@H](Cl)[C@@H](S)NO
* Cl.N=CC(S)NO, Ea = 28.7 ± 0.5 kcal/mol; ΔE = 21.7 ± 0.5 kcal/mol  (loss of hydrogen chloride)
* N[C@H](Cl)[C@@H]([S-])[NH2+]O, Ea = 32.7 ± 0.5 kcal/mol; ΔE = 11.8 ± 0.5 kcal/mol  ([1,3] hydrogen shift)
* N[C@H](Cl)[C@H](O)NS, Ea = 56.5 ± 0.6 kcal/mol; ΔE = -22.6 ± 0.5 kcal/mol
* N=C(S)C(N)Cl.O, Ea = 60.6 ± 0.5 kcal/mol; ΔE = -26.3 ± 0.5 kcal/mol  (loss of water)

From Cc1ccc(C(=O)CC(=O)OC(F)(F)F)cc1
* CC1=C[C@H]2C3=C[C@@H]1O[C@]2(OC(F)(F)F)CC3=O, Ea = 72.0 ± 1.2 kcal/mol; ΔE = 60.6 ± 1.2 kcal/mol